Computed reactions, easiest found (electronic energies, gas phase; relative to separate molecules; machine-learned potential, ±0.8 kcal/mol)

Start: C=C=C/C=C/C.C[C@]12C=N[C@H]1C2

| product | reaction energy (kcal/mol) | barrier (kcal/mol) |
|---|---|---|
| C=C/C=C\[C@@H](C)[C@]12C[C@@]1(C)C=N2 | -37.9 | 48.4 |

---

Start: C#C[C@@H]1[C@@H]2O[C@H]12.CC1N=C1CBr

| product | reaction energy (kcal/mol) | barrier (kcal/mol) |
|---|---|---|
| C[C@H]1/C(=C\Br)N1/C=C/[C@@H]1[C@@H]2O[C@H]12 | -32.4 | 34.7 |